Computed activation energies (electronic energies, gas phase; relative to separate molecules; closed-shell steps only)

# CCCPC(C)N
- C/C=P\CCC.N: Ea = 211 ± 2 kJ/mol
- C/C=P/CCC.N: Ea = 213 ± 2 kJ/mol
- CC=N.CCCP: Ea = 257 ± 9 kJ/mol
- CC=[PH](N)CCC: Ea = 318 ± 2 kJ/mol
- C=CPCCC.N: Ea = 318 ± 2 kJ/mol
- C.CCCPC=N: Ea = 342 ± 9 kJ/mol
- C.CCC/P=C\N: Ea = 385 ± 2 kJ/mol


# CCB1[C@](CC)(CO)[C@@]1(C)Br
- CCBC(C)(Br)/C(=C/O)CC: Ea = 63 ± 3 kJ/mol
- CCB(Br)/C(C)=C(\CC)CO: Ea = 68 ± 3 kJ/mol
- C=C(Br)C(BCC)(CC)CO: Ea = 95 ± 3 kJ/mol


# CSC(C=O)[NH2+][B-]1(C)CCC1=O
- CSC(C=O)NB(C)CCC=O: Ea = 176 ± 4 kJ/mol


# C1=NCPC1.OC/C=C/CO
- OCCC(CO)P1CC=NC1: Ea = 194 ± 9 kJ/mol


# CCSC(C)CCl
- CCSCC(C)Cl: Ea = 191 ± 2 kJ/mol
- C=C(C)SCC.Cl: Ea = 250 ± 2 kJ/mol
- [CH2-]C(C)[S+](Cl)CC: Ea = 284 ± 9 kJ/mol
- CCSC(Cl)CC: Ea = 310 ± 2 kJ/mol
- C=CCCl.CCS: Ea = 317 ± 2 kJ/mol
- C/C=C/Cl.CCS: Ea = 321 ± 2 kJ/mol


# CCO/N=C(\C)C(C)(F)CC
- C=C(CC)/C(C)=N/OCC.F: Ea = 237 ± 3 kJ/mol
- C=C.CC[C@](C)(F)[C@@H](C)N=O: Ea = 272 ± 3 kJ/mol
- C=C.CCC(C)(F)/C(C)=N/O: Ea = 296 ± 3 kJ/mol


# C[C@H]1C[C@@H]2S[C@]12C
- CC1=C(S)CC1C: Ea = 220 ± 9 kJ/mol
- CC1=C(C)C(S)C1: Ea = 237 ± 2 kJ/mol
- C[C@H]1C[C@]1(C)C=S: Ea = 240 ± 9 kJ/mol
- C=C1[C@@H](C)C[C@@H]1S: Ea = 247 ± 2 kJ/mol
- C[C@H]1C=C[C@]1(C)S: Ea = 261 ± 2 kJ/mol
- C[C@H]1C[C@@H](C)C1=S: Ea = 277 ± 9 kJ/mol


# C=C=C(ON)C(=S)CNC
- C=C1C(ON)=C([S-])C[NH+]1C: Ea = 70 ± 3 kJ/mol
- C=C=C(ON)C(=C)S.C=N: Ea = 218 ± 3 kJ/mol
- CNCC(=S)C1=C(C)NO1: Ea = 316 ± 3 kJ/mol


# C[C@H](O)[C@@H]1OC[C@@H](CN)O1
- C=C[C@@H]1OC[C@@H](CN)O1.O: Ea = 312 ± 3 kJ/mol
- C/C(O)=C/OC(CN)CO: Ea = 320 ± 3 kJ/mol
- CC(=O)CN.CC(O)C=O: Ea = 342 ± 3 kJ/mol
- C/C=C1\OCC(CN)O1.O: Ea = 352 ± 3 kJ/mol


# C=C/N=C\O.CBN1CC1
- C=CN(CO)B(C)N1CC1: Ea = 84 ± 3 kJ/mol
- CB(CC/N=C\O)N1CC1: Ea = 99 ± 3 kJ/mol
- CB(C/C=N\CO)N1CC1: Ea = 130 ± 3 kJ/mol


# C[BH-](C#N)[PH](=[NH2+])N(C)CF
- C[BH-](C#[NH+])P(N)N(C)CF: Ea = 218 ± 3 kJ/mol
- CNCF.C[B-](C#N)=[PH]=[NH2+]: Ea = 323 ± 3 kJ/mol


# C=C=C(C#N)CC
- C=C.C=C=C=C=N: Ea = 313 ± 2 kJ/mol
- C#CC(=C=N)CC: Ea = 343 ± 2 kJ/mol
- C=C=C1CCC1=N: Ea = 439 ± 2 kJ/mol